Easiest reactions found, calculated (gas phase, no zero-point energy; relative to separate molecules; products apart, ions in contact; from a machine-learned potential)

C#N.C=C(C)CO

| product | reaction energy (kcal/mol) | barrier (kcal/mol) | kind |
|---|---|---|---|
| C/C(=C/O)CC=N | -14.6 ± 0.5 | 34.2 ± 0.5 | addition |
| C=C(CO)CC=N | -9.5 ± 0.5 | 34.7 ± 0.5 | addition |
| C=NC/C(C)=C/O | -4.6 ± 0.5 | 42.9 ± 0.5 | addition |
| C=NCC(=C)CO | -1.1 ± 0.5 | 45.9 ± 0.5 | addition |


C#N.OCC(F)F

| product | reaction energy (kcal/mol) | barrier (kcal/mol) | kind |
|---|---|---|---|
| N=COCC(F)F | -10.5 ± 0.5 | 53.5 ± 0.5 | addition |
| O/C=N\CC(F)F | -14.2 ± 0.5 | 82.8 ± 0.5 |  |
| C=NOCC(F)F | 27.1 ± 0.5 | 83.7 ± 0.5 | addition |
| N=CC(O)C(F)F | -11.6 ± 0.5 | 95.6 ± 0.6 | addition |
| OCC(F)/C=N\F | 35.9 ± 0.5 | 115.7 ± 0.6 |  |


C#N.COCO

| product | reaction energy (kcal/mol) | barrier (kcal/mol) | kind |
|---|---|---|---|
| COCOC=N | -10.6 ± 0.4 | 54.3 ± 0.4 | addition |
| CO.[C-]#[N+]CO | 16.0 ± 0.4 | 65.9 ± 0.4 |  |
| C/N=C\OCO | -12.8 ± 0.4 | 79.4 ± 0.4 |  |
| CC#N.OCO | -18.8 ± 0.4 | 82.4 ± 0.4 |  |
| N=CCOCO | -9.5 ± 0.4 | 96.1 ± 0.5 | addition |


C#N.C[Si](C)(C)CO

| product | reaction energy (kcal/mol) | barrier (kcal/mol) | kind |
|---|---|---|---|
| C[Si](C)(C)COC=N | -15.1 ± 0.6 | 51.1 ± 0.6 | addition |
| CO.C[Si](C)(C)C#N | -16.9 ± 0.6 | 57.9 ± 0.6 |  |
| C.C[Si](C)(C#N)CO | -14.9 ± 0.6 | 60.3 ± 0.6 |  |
| C[Si](C)(C)/N=C\CO | -20.8 ± 0.6 | 62.3 ± 0.7 |  |
| C/C=N\[Si](C)(C)CO | -18.0 ± 0.6 | 70.4 ± 0.6 |  |
| C[Si](C)(C)CC#N.O | -27.6 ± 0.6 | 72.6 ± 0.6 |  |
| C[Si](C)(C)C/N=C\O | -18.4 ± 0.6 | 74.4 ± 0.6 |  |


C#CCO.C#N

| product | reaction energy (kcal/mol) | barrier (kcal/mol) | kind |
|---|---|---|---|
| N=CC=C=CO | -14.9 ± 0.4 | 32.9 ± 0.5 | addition |
| C=NC=C=CO | -6.2 ± 0.4 | 44.5 ± 0.4 | addition |
| N=C/C=C1/CO1 | -9.0 ± 0.4 | 48.1 ± 0.5 |  |
| C#CCOC=N | -13.1 ± 0.4 | 53.5 ± 0.4 | addition |


C#N.C=CCO

| product | reaction energy (kcal/mol) | barrier (kcal/mol) | kind |
|---|---|---|---|
| N=CC/C=C\O | -17.9 ± 0.4 | 34.6 ± 0.4 | addition |
| N=CC/C=C/O | -13.7 ± 0.4 | 36.0 ± 0.4 | addition |
| C=NC/C=C\O | -8.3 ± 0.4 | 42.5 ± 0.4 | addition |
| C=NC/C=C/O | -5.4 ± 0.4 | 43.0 ± 0.4 | addition |
| C=CCOC=N | -13.6 ± 0.4 | 53.0 ± 0.5 | addition |
| O.[C-]#[N+]CC=C | 4.0 ± 0.4 | 55.5 ± 0.4 |  |
| [C-]#[N+]C(C)CO | -11.7 ± 0.4 | 67.0 ± 0.4 | addition |


C#N.O=C(O)CO

| product | reaction energy (kcal/mol) | barrier (kcal/mol) | kind |
|---|---|---|---|
| N=COC(=O)CO | -1.8 ± 0.5 | 23.7 ± 0.5 | addition |
| N=CO/C(O)=C/O | 20.1 ± 0.5 | 47.5 ± 0.5 | addition |
| N=COCC(=O)O | -9.0 ± 0.5 | 56.4 ± 0.5 | addition |
| O=C(CO)/N=C\O | -9.4 ± 0.5 | 60.7 ± 0.5 |  |
| N=CC(O)C(=O)O | -7.6 ± 0.5 | 89.4 ± 0.6 | addition |


C#CCCO.F

| product | reaction energy (kcal/mol) | barrier (kcal/mol) | kind |
|---|---|---|---|
| C=C(F)CCO | -27.1 ± 0.4 | 42.7 ± 0.5 | addition |
| OCC/C=C/F | -23.3 ± 0.4 | 53.5 ± 0.4 | addition |
| C#CCCF.O | 0.3 ± 0.4 | 65.9 ± 0.5 |  |


CSCO.F

| product | reaction energy (kcal/mol) | barrier (kcal/mol) | kind |
|---|---|---|---|
| CSCF.O | 1.2 ± 0.3 | 42.9 ± 0.4 |  |
| CF.OCS | 13.2 ± 0.3 | 80.0 ± 0.4 |  |


F.OCC1CO1

| product | reaction energy (kcal/mol) | barrier (kcal/mol) | kind |
|---|---|---|---|
| OCC(O)CF | -25.6 ± 0.4 | 45.6 ± 0.4 |  |
| FCC1CO1.O | 1.9 ± 0.4 | 63.0 ± 0.5 |  |


F.O=[N+]([O-])CO

| product | reaction energy (kcal/mol) | barrier (kcal/mol) | kind |
|---|---|---|---|
| O=[N+](O)CO.[F-] | 39.2 ± 0.4 | 41.4 ± 0.5 | hydrogen transfer between molecules |


F.O=CCO

| product | reaction energy (kcal/mol) | barrier (kcal/mol) | kind |
|---|---|---|---|
| OCC(O)F | -12.3 ± 0.3 | 35.4 ± 0.4 | addition |